Easiest reactions found, calculated (electronic energies, gas phase; reactants and products apart; closed-shell steps only)

C=C[C@]12C[C@H](CN1)C2=S
→ C=CC1=[NH+]CC=C([S-])C1: activation energy 38.3 ± 0.6 kcal/mol; reaction energy 2.3 ± 0.6 kcal/mol
→ C=C[C@]12C[C@@H]3CN1[C@@]32S: activation energy 60.3 ± 0.7 kcal/mol; reaction energy 25.4 ± 0.6 kcal/mol

C=C1SCCCC1=N
→ C1CSC2=C(C1)NC2: activation energy 49.8 ± 0.6 kcal/mol; reaction energy 18.8 ± 0.6 kcal/mol  (ring closure (ring of 4))
→ C=CCC(=N)C(C)=S: activation energy 61.0 ± 0.6 kcal/mol; reaction energy 13.8 ± 0.6 kcal/mol
→ C=CSC(=C)C(=C)N: activation energy 61.6 ± 0.6 kcal/mol; reaction energy 20.8 ± 0.6 kcal/mol
→ C=CCC(=N)C(=C)S: activation energy 78.3 ± 2.1 kcal/mol; reaction energy 19.2 ± 0.6 kcal/mol
→ C=CSCCCC#N: activation energy 95.7 ± 0.6 kcal/mol; reaction energy 2.7 ± 0.6 kcal/mol
→ C=C(C#N)SCCC: activation energy 100.8 ± 0.6 kcal/mol; reaction energy 3.4 ± 0.6 kcal/mol

C=NC1(N)C=C1.O=C1PC=C1O
→ C=N[C@]1(N)C[C@@H]1[C@H]1PC(=O)C1=O: activation energy 19.5 ± 0.8 kcal/mol; reaction energy -58.6 ± 0.9 kcal/mol  (addition)
→ C=NC1(N)[C@H]2[C@H]1P2C(=O)C(=C)O: activation energy 51.3 ± 0.9 kcal/mol; reaction energy -31.8 ± 0.8 kcal/mol

C=C(F)/C=C(/C)P(N)O
→ CC(/C=C(\C)F)=[P+](\N)[O-]: activation energy 34.6 ± 0.7 kcal/mol; reaction energy 2.0 ± 0.6 kcal/mol  ([1,6] hydrogen shift)
→ C=C(F)/C=C/C.NP=O: activation energy 53.1 ± 0.6 kcal/mol; reaction energy 1.1 ± 0.6 kcal/mol
→ CC(/C=C(/F)CO)=P\N: activation energy 53.2 ± 0.7 kcal/mol; reaction energy 23.9 ± 0.6 kcal/mol  ([1,5] shift of a group)
→ C=C(F)/C=C(/C)P=N.O: activation energy 53.4 ± 0.6 kcal/mol; reaction energy 36.0 ± 0.6 kcal/mol  (loss of water)
→ C=C(F)/C=C/C.N=PO: activation energy 73.6 ± 0.6 kcal/mol; reaction energy 14.8 ± 0.6 kcal/mol
→ C=C(/C=C(/C)F)P(N)O: activation energy 82.3 ± 0.7 kcal/mol; reaction energy -2.9 ± 0.6 kcal/mol  ([1,5] hydrogen shift)

ClC1C=N1.FC1ONSS1
→ F[C@H]1ON([C@H]2N[C@@H]2Cl)SS1: activation energy 37.0 ± 0.7 kcal/mol; reaction energy -27.8 ± 0.7 kcal/mol  (addition)

C=C=C1NOC/C(=N\C)O1
→ C=CC(=N)O/C(C=O)=N/C: activation energy 35.1 ± 0.7 kcal/mol; reaction energy -60.8 ± 0.7 kcal/mol

C/C=C(C)\C(COC)=C(\C)Br
→ COCC1=C(C)[C@H](C)[C@@]1(C)Br: activation energy 48.0 ± 0.8 kcal/mol; reaction energy -0.6 ± 0.8 kcal/mol  (ring closure (ring of 4))
→ C=C(/C(C)=C\C)C(C)Br.C=O: activation energy 52.3 ± 0.8 kcal/mol; reaction energy 8.9 ± 0.8 kcal/mol  (loss of formaldehyde)
→ C=C(Br)C(=C)/C(C)=C\C.CO: activation energy 65.1 ± 0.8 kcal/mol; reaction energy 14.7 ± 0.8 kcal/mol  (loss of methanol)
→ Br.C=C=C(COC)/C(C)=C\C: activation energy 65.6 ± 0.8 kcal/mol; reaction energy 31.2 ± 0.8 kcal/mol  (loss of hydrogen bromide)
→ COC/C(=C1/C[C@H]1C)[C@@H](C)Br: activation energy 73.2 ± 2.2 kcal/mol; reaction energy 15.9 ± 0.8 kcal/mol
→ COCC(C)C(C)=C=C(C)Br: activation energy 84.8 ± 2.2 kcal/mol; reaction energy 10.8 ± 0.8 kcal/mol  ([1,3] shift of a group)

C#CC(C)(C)/C(N)=C\C
→ C=C=C(C)C.CC=C=N: activation energy 65.3 ± 0.6 kcal/mol; reaction energy 22.5 ± 0.6 kcal/mol
→ C.C#C/C(C)=C(\N)C=C: activation energy 74.3 ± 2.1 kcal/mol; reaction energy 8.1 ± 0.6 kcal/mol  (loss of methane)